Computed reactions, easiest found (electronic energies, gas phase; products apart; machine-learned potential)

Reactions of COC(N)(SC)C(C)=S
  C=S.CO/C(N)=C(/C)S   ΔE 30.1 ± 0.6 kcal/mol   barrier 34.9 ± 0.6 kcal/mol
  COC(=N)C(C)=S.CS   ΔE 9.4 ± 0.6 kcal/mol   barrier 38.1 ± 2.1 kcal/mol  (loss of methanethiol)
  C=O.CS/C(N)=C(/C)S   ΔE 15.5 ± 0.7 kcal/mol   barrier 39.9 ± 0.7 kcal/mol  (loss of formaldehyde)
  CO.CSC(=N)C(C)=S   ΔE 11.3 ± 0.6 kcal/mol   barrier 50.5 ± 0.6 kcal/mol  (loss of methanol)


Reactions of C[C@H]1O[Si@@H]1Br
  C[C@@H]1[Br+][Si@H]1[O-]   ΔE 15.5 ± 0.4 kcal/mol   barrier 39.1 ± 0.4 kcal/mol  ([1,3] shift of a group)
  C/C=[O+]/[SiH-]Br   ΔE 25.5 ± 0.4 kcal/mol   barrier 40.9 ± 0.4 kcal/mol  (ring opening)
  C=C[SiH](O)Br   ΔE -31.8 ± 0.3 kcal/mol   barrier 42.0 ± 0.4 kcal/mol
  CC1[OH+][Si-]1Br   ΔE 22.1 ± 0.3 kcal/mol   barrier 52.1 ± 0.3 kcal/mol  ([1,2] hydrogen shift)